Substituent effects on [R]CCl with methoxide (hydrogen transfer between molecules), calculated (electronic energies, gas phase; relative to the pair in contact; products in contact; lowest routes found; machine-learned potential)

R = 2-furyl: C[O-].ClCc1ccco1 → CO.Cl[CH-]c1ccco1

| R | barrier (eV) | reaction energy (eV) |
|---|---|---|
| 2-oxopropyl | 0.42 ± 0.02 | 0.38 ± 0.02 |
| 4-methylphenyl | 0.21 ± 0.03 | 0.01 ± 0.03 |
| acetoxy | 0.14 ± 0.02 | 0.07 ± 0.02 |
| phenoxy | 0.28 ± 0.03 | 0.17 ± 0.03 |
| methylthio | 0.14 ± 0.02 | 0.07 ± 0.02 |
| chloro | 0.03 ± 0.02 | -0.11 ± 0.02 |
| 2-furyl | 0.04 ± 0.03 | -0.13 ± 0.03 |